Lowest calculated barriers found (gas phase, no zero-point energy; reactants and products apart; closed-shell steps only)

N/C(=C\Cl)CS
- NC1(CCl)CS1: Ea = 38 ± 1 kcal/mol   ΔE = +2 ± 1 kcal/mol
- C=C(N)C(S)Cl: Ea = 62 ± 2 kcal/mol   ΔE = +4 ± 1 kcal/mol  ([1,3] shift of a group)
- [NH3+]/C(=C\Cl)[CH-]S: Ea = 75 ± 1 kcal/mol   ΔE = +59 ± 1 kcal/mol  ([1,3] hydrogen shift)
CSC=C=CN
- CS/C=C/C=N: Ea = 48 ± 1 kcal/mol   ΔE = -19 ± 1 kcal/mol  ([1,3] hydrogen shift)
- C#CCN.C=S: Ea = 50 ± 1 kcal/mol   ΔE = +33 ± 1 kcal/mol
- C#CC=N.CS: Ea = 52 ± 1 kcal/mol   ΔE = +25 ± 1 kcal/mol  (loss of methanethiol)
- C/C(C=S)=C\N: Ea = 67 ± 1 kcal/mol   ΔE = -27 ± 1 kcal/mol  ([1,3] shift of a group)
- CSC#CC=N.[H][H]: Ea = 76 ± 1 kcal/mol   ΔE = +34 ± 1 kcal/mol  (loss of hydrogen)
C#CC1(C)CCN=CO1
- C#CC(=C)C.C=NC=O: Ea = 48 ± 1 kcal/mol   ΔE = +32 ± 1 kcal/mol  (retro-[4+2] cycloaddition)
- CC1=C=CN(C=O)CC1: Ea = 49 ± 1 kcal/mol   ΔE = +4 ± 1 kcal/mol  ([3,3] sigmatropic shift)
- C#CC(=C)CCNC=O: Ea = 56 ± 1 kcal/mol   ΔE = -3 ± 1 kcal/mol
- C#C/C(C)=C\CNC=O: Ea = 72 ± 1 kcal/mol   ΔE = -5 ± 1 kcal/mol
CC(O)(/C=N/O)N=N
- C/C(O)=C/NO.N#N: Ea = 14 ± 1 kcal/mol   ΔE = -41 ± 1 kcal/mol  (loss of nitrogen)
- CC(O)(C#N)N=N.O: Ea = 67 ± 1 kcal/mol   ΔE = -25 ± 1 kcal/mol  (loss of water)
C=C/N=C/CO
- C=CNCC=O: Ea = 41 ± 1 kcal/mol   ΔE = -5 ± 1 kcal/mol
- OCC1CC=N1: Ea = 43 ± 1 kcal/mol   ΔE = +8 ± 1 kcal/mol  (ring closure (ring of 4))
- C=CN/C=C/O: Ea = 70 ± 1 kcal/mol   ΔE = +6 ± 1 kcal/mol  ([1,3] hydrogen shift)
- C=CN=C.C=O: Ea = 106 ± 1 kcal/mol   ΔE = +25 ± 1 kcal/mol  (loss of formaldehyde)
CCC1(O)CB1O
- C=[B-](O)C(=[OH+])CC: Ea = 8 ± 1 kcal/mol   ΔE = -3 ± 1 kcal/mol  (ring opening)
- C=C(CC)B(O)O: Ea = 17 ± 1 kcal/mol   ΔE = -69 ± 1 kcal/mol
- C=C(O)B(O)CC: Ea = 37 ± 1 kcal/mol   ΔE = -33 ± 1 kcal/mol
- CCC(O)CB=O: Ea = 46 ± 1 kcal/mol   ΔE = -41 ± 1 kcal/mol
- CCC(C)(O)B=O: Ea = 46 ± 1 kcal/mol   ΔE = -36 ± 1 kcal/mol
- OB1CCC(O)C1: Ea = 52 ± 1 kcal/mol   ΔE = -42 ± 1 kcal/mol
- CCC1=CB1O.O: Ea = 55 ± 1 kcal/mol   ΔE = -1 ± 1 kcal/mol  (loss of water)
CC(C)[C@H]1CN[C@H](C)C(=N)C1
- CC(C)[C@H]1CN2[C@H](C)[C@@]2(N)C1: Ea = 70 ± 1 kcal/mol   ΔE = +16 ± 1 kcal/mol
- C/C=C(\N)CC(C=N)C(C)C: Ea = 72 ± 1 kcal/mol   ΔE = +13 ± 1 kcal/mol
- CC1=C(N)CC(C(C)C)CN1: Ea = 73 ± 1 kcal/mol   ΔE = +1 ± 1 kcal/mol  ([1,3] hydrogen shift)
- CC(C)[C@H](C)CN[C@H](C)C#N: Ea = 98 ± 1 kcal/mol   ΔE = +4 ± 1 kcal/mol
- C=NC(C)C(=N)CCC(C)C: Ea = 109 ± 1 kcal/mol   ΔE = +16 ± 1 kcal/mol
C[C@]1(O)P[C@@H]1CN
- CC(=O)C(P)CN: Ea = 34 ± 1 kcal/mol   ΔE = -12 ± 1 kcal/mol
- C=CC(C)(O)PN: Ea = 48 ± 1 kcal/mol   ΔE = -11 ± 1 kcal/mol
- CC1(O)P[C-]1C[NH3+]: Ea = 65 ± 1 kcal/mol   ΔE = +59 ± 1 kcal/mol  ([1,3] hydrogen shift)
- C=C/P=C(\C)O.N: Ea = 71 ± 1 kcal/mol   ΔE = +9 ± 1 kcal/mol  (loss of ammonia)
- CC1=[PH]=C1CN.O: Ea = 73 ± 1 kcal/mol   ΔE = +23 ± 1 kcal/mol  (loss of water)
- CC(=O)PCCN: Ea = 75 ± 1 kcal/mol   ΔE = -14 ± 1 kcal/mol
- C=C1PC1CN.O: Ea = 76 ± 1 kcal/mol   ΔE = +22 ± 1 kcal/mol  (loss of water)
- C[C@@H]1[C@@H](CN)P1O: Ea = 78 ± 1 kcal/mol   ΔE = -19 ± 1 kcal/mol
N#CC1(N)CCOC=C1Cl
- C=C.N#C/C(N)=C(\Cl)C=O: Ea = 55 ± 1 kcal/mol   ΔE = +21 ± 1 kcal/mol  (retro-[4+2] cycloaddition)
- N.N#CC1=CCOC=C1Cl: Ea = 69 ± 1 kcal/mol   ΔE = +18 ± 1 kcal/mol  (loss of ammonia)
- C=C[C@](N)(C#N)[C@@H](Cl)C=O: Ea = 78 ± 1 kcal/mol   ΔE = +9 ± 1 kcal/mol
- C=CC(N)(C#N)/C(Cl)=C\O: Ea = 81 ± 1 kcal/mol   ΔE = +17 ± 1 kcal/mol
CCC(N)=C=C=C=O
- CCC(=N)C#CC=O: Ea = 46 ± 1 kcal/mol   ΔE = -8 ± 1 kcal/mol  ([1,5] hydrogen shift)
- C/C=C(\N)C#CC=O: Ea = 47 ± 1 kcal/mol   ΔE = -8 ± 1 kcal/mol  ([1,5] hydrogen shift)
- CCC(=N)C1=CC1=O: Ea = 48 ± 2 kcal/mol   ΔE = -2 ± 1 kcal/mol
- CCC(=N)C=C=C=O: Ea = 50 ± 1 kcal/mol   ΔE = -12 ± 1 kcal/mol  ([1,3] hydrogen shift)
- NC1(C#CC=O)CC1: Ea = 62 ± 1 kcal/mol   ΔE = +3 ± 1 kcal/mol
N=C=C1N=CCC=N1
- N=Cc1ncccn1: Ea = 50 ± 1 kcal/mol   ΔE = -39 ± 1 kcal/mol  ([1,5] hydrogen shift)
- [NH+]#CC1N=CC=C[N-]1: Ea = 55 ± 1 kcal/mol   ΔE = +38 ± 1 kcal/mol  (hydrogen shift)
- C1=NC2(C=N2)N=CC1: Ea = 58 ± 1 kcal/mol   ΔE = +14 ± 1 kcal/mol
- N=C1C2=NC1CC=N2: Ea = 67 ± 1 kcal/mol   ΔE = +55 ± 1 kcal/mol  (ring closure (ring of 4))
- C#N.C=CN=C=C=N: Ea = 68 ± 1 kcal/mol   ΔE = +47 ± 1 kcal/mol  (retro-[4+2] cycloaddition)
- [NH+]#CC1=NCC=C[N-]1: Ea = 72 ± 2 kcal/mol   ΔE = +33 ± 1 kcal/mol  ([1,2] hydrogen shift)
C/C(=C\N)CO.O=C(S)C1CN1
- C/C(=C\NC(=O)C1CN1)CO.S: Ea = 31 ± 1 kcal/mol   ΔE = -11 ± 1 kcal/mol
- C[C@]1(CO)NCC=C(S)O[C@@H]1N: Ea = 60 ± 2 kcal/mol   ΔE = -24 ± 1 kcal/mol
- C[C@](CN)(CO)N1C[C@@H]1C(=O)S: Ea = 63 ± 1 kcal/mol   ΔE = -17 ± 1 kcal/mol  (addition)